Calculated reactions (electronic energies, gas phase; relative to the pair in contact; products in contact; closed-shell steps only; machine-learned potential, ±0.9 kcal/mol)

C([CH3:3])#[O+:4].COC[C:2]1=[CH:1]C(=O)NC1=O>>COC[C@H:2]1C(=O)NC(=O)[C@@H:1]1[O+:4]=C=[CH2:3]
broken C3–H5; formed C1–O4, C2–H5
Ea = 56 kcal/mol, energy change 39 kcal/mol

---

O=C1NC(=O)[CH:1]=C1c1ccncc1.[N-]=[N+]=[N-:2]>>[N-]=[N+]=[N:2][CH:1]1C(=O)NC([O-])=C1c1ccncc1
formed C1–N2
Ea = 2 kcal/mol, energy change -7 kcal/mol

O=C1C=C(c2ccnc[cH:1]2)C(=O)N1.[N-]=[N+]=[N-:2]>>[N-]=[N+]=[N:2][CH:1]1C=NC=C/C1=C1/C=C([O-])NC1=O
formed C1–N2
Ea = 18 kcal/mol, energy change 17 kcal/mol

O=C1C=C([c:1]2ccnc[cH:2]2)C(=O)N1.[N+](=[N-:3])=[N-:4]>>O=C1C=C([C@@:1]23C=CN=C[C@@H:2]2[N-:4]N=[N:3]3)C(=O)N1
formed C1–N3, C2–N4
Ea = 34 kcal/mol, energy change 28 kcal/mol

---

O=C1C=C([CH:1]2CC[CH2:2]2)C(=O)N1.[Br-:3]>>O=C1NC([O-])=C/C1=[CH:1]\CC[CH2:2][Br:3]
broken C1–C2; formed C2–Br3
Ea = 33 kcal/mol, energy change 13 kcal/mol

O=C1C=[C:1](C2C[CH2:2][CH2:3]2)C(=O)N1.[Br-:4]>>O=C1NC([O-])=C[C@:1]12[C@@H](C[CH2:2][Br:4])[CH2:3]2
broken C2–C3; formed C1–C3, C2–Br4
Ea = 59 kcal/mol, energy change 29 kcal/mol

---

COCC1=CC(=[O:2])[NH:1]C1=O.[Br-]>>COCC1=CC([OH:2])=[N:1]C1=O.[Br-]
broken N1–H3; formed O2–H3
Ea = 26 kcal/mol, energy change 13 kcal/mol

O=C1C=C(C[O:1][CH3:2])C(=O)N1.[Br-:3]>>O=C1C=C(C[O-:1])C(=O)N1.[CH3:2][Br:3]
broken O1–C2; formed C2–Br3
Ea = 77 kcal/mol, energy change 39 kcal/mol

---

C[C:3]1=CC(=O)[NH:2][C:1]1=O.[Br-]>>C/[CH:3]=C/C(=O)[N:2]=[C:1]=O.[Br-]
broken C1–C3, N2–H4; formed C3–H4
Ea = 54 kcal/mol, energy change 22 kcal/mol

---

O=C1C=C(c2cc[c:1]([Cl:2])cc2)C(=O)N1.[Br-:3]>>O=C1C=C(c2cc[c:1]([Br:3])cc2)C(=O)N1.[Cl-:2]
broken C1–Cl2; formed C1–Br3
Ea = 33 kcal/mol, energy change 6 kcal/mol

---

O=C1[NH:1]C(=O)[C:3]([SiH3])=[CH:2]1.[Br-:4]>>O=C1[N:1]=C([O-])[CH2:2][C:3]1([SiH3])[Br:4]
broken N1–H5; formed C2–H5, C3–Br4
Ea = 88 kcal/mol, energy change 12 kcal/mol

---

O=C1C(c2ccc(F)cc2)=C[C:2](=O)[NH:1]1.[Br-:3]>>O=[C:2](/C=C(\C([O-])=[NH:1])c1ccc(F)cc1)[Br:3]
broken N1–C2; formed C2–Br3
Ea = 58 kcal/mol, energy change 48 kcal/mol